Calculated barriers (electronic energies, gas phase; relative to separate molecules; from a machine-learned potential)

reaction, barrier (kcal/mol)
C#CCCN(C)C(=O)CS(C)=O -> C#CCCN(C)C(=C)O.C=S=O | 51.4 ± 0.8
C#CCCN(C)C(=O)CS(C)=O -> C#CCCN(C)/C([O-])=C\[S+](C)O | 51.8 ± 0.8
C#CCCN(C)C(=O)CS(C)=O -> C#CCCN(C)C(=O)C[S+]([CH2-])O | 53.7 ± 0.8
C#CCCN(C)C(=O)CS(C)=O -> CN1CC=C=CC1(O)CS(C)=O | 64.3 ± 0.9
C#CCCN(C)C(=O)CS(C)=O -> C#CCCN(C)C1(O)C[S+]([CH2-])O1 | 66.0 ± 0.9
CNC.O=S(=O)(Cl)CF -> CN(C)S(=O)(=O)CF.Cl | 28.6 ± 0.6
CNC.O=S(=O)(Cl)CF -> CN(C)S(=O)(O)(Cl)CF | 45.3 ± 0.6
CNC.O=S(=O)(Cl)CF -> C[NH2+]C.O=S(=O)=CF.[Cl-] | 57.4 ± 0.6
NC1=C=CCC(Cl)C1=O -> N=C1C=CCC(Cl)C1=O | 34.8 ± 0.6
NC1=C=CCC(Cl)C1=O -> NC1=C=CCC(Cl)=C1O | 73.2 ± 0.6
C#CCCS(=O)(=O)Cl.O=CO -> C=C(CCS(=O)(=O)Cl)OC=O | 34.5 ± 0.8
C#CCCS(=O)(=O)Cl.O=CO -> O=CO/C=C/CCS(=O)(=O)Cl | 35.7 ± 0.8
C#CCCS(=O)(=O)Cl.O=CO -> O=S(=O)(Cl)CC=C=CC(O)O | 38.1 ± 0.8
C=CCCN(C)C(=O)CSC -> C=CCCN(C)C(=C)O.C=S | 54.6 ± 0.8
C=CCCN(C)C(=O)CSC -> CS/C=C1\OCCCCN1C | 64.0 ± 0.8
C=CCCN(C)C(=O)CSC -> C=CCC[NH+](C)/C([O-])=C\SC | 69.3 ± 0.8
C=CCCN(C)C(=O)CSC -> C=CC=C.CNC(=O)CSC | 77.5 ± 0.8
C=CCCN(C)C(=O)CSC -> C=CCCN=C.CSCC=O | 100.9 ± 0.8
C=CCCN(C)C(=O)CSC -> CSCC1=NCCC(C)CO1 | 103.3 ± 0.8
C=CCCN(C)C(=O)CSC -> CSCC(=O)N1CCCCC1 | 104.2 ± 1.0
C=N[C@@]12OC(=O)S[C@@H]1[C@H]2Cl -> C=NC(=O)C(Cl)C=S.[C-]#[O+] | 39.2 ± 0.7
C=N[C@@]12OC(=O)S[C@@H]1[C@H]2Cl -> O=C1OC2=NC[C@H](Cl)[C@H]2S1 | 40.4 ± 2.1
C=N[C@@]12OC(=O)S[C@@H]1[C@H]2Cl -> C/N=C1/OC(=O)S/C1=C/Cl | 52.5 ± 2.1
C=N[C@@]12OC(=O)S[C@@H]1[C@H]2Cl -> O=C1OC2=NC[C@H](S1)[C@H]2Cl | 56.4 ± 0.7
CC(=O)N(C)CC(N)=O -> CN1CC(=O)NC1(C)O | 50.4 ± 0.6
CC(=O)N(C)CC(N)=O -> CC(=O)N(C)CC(=N)O | 52.0 ± 0.6
CC(=O)N(C)CC(N)=O -> CC(=O)N(C)/C=C(\N)O | 63.5 ± 0.6
CC(=O)N(C)CC(N)=O -> C=C1OC(N)(O)CN1C | 65.4 ± 0.7
CC(=O)N(C)CC(N)=O -> C=C(O)N(C)CC(N)=O | 69.0 ± 0.6
CC(=O)N(C)CC(N)=O -> C=C([O-])[NH+](C)CC(N)=O | 73.9 ± 0.7
CC(=O)N(C)CC(N)=O -> CC(=O)N(C)/C=C(\[NH3+])[O-] | 82.7 ± 0.6
NO.O=S(=O)(Cl)CF -> NOS(=O)(O)(Cl)CF | 39.6 ± 0.6
NO.O=S(=O)(Cl)CF -> O=S(O)(Cl)(CF)NO | 46.4 ± 0.6
NO.O=S(=O)(Cl)CF -> O=S(=O)=CF.[Cl-].[NH3+]O | 61.2 ± 0.6